Ring opening, calculated barrier and reaction energy (gas phase, electronic energies)

barrier, reaction energy in kcal/mol
NC1=C=CC=CO1 | NC#C/C=C\C=O | 18.3 ± 0.5 | -4.4 ± 0.5
C=C(N)C1(N)NP1 | C=C(N)[C-](N)[NH+]=P | 18.6 ± 0.5 | -1.7 ± 0.6
COC1=C(O)SC1 | C=C(OC)C(O)=S | 24.5 ± 0.5 | -17.6 ± 0.5
CSSC(=O)C1NS1 | CSSC(=O)/C=[NH+]/[S-] | 29.5 ± 2.1 | -4.7 ± 0.6
CNN[C@@H]1C=C[C@H]1C | C/C=C/C=C/NNC | 30.0 ± 0.6 | -15.5 ± 0.6
C=C(CC)C1C=CC1 | C=C/C=C\C(=C)CC | 37.3 ± 0.4 | -11.5 ± 0.3
CSN1CNC1=O | C=[NH+]/C([O-])=N/SC | 38.2 ± 0.5 | 24.7 ± 0.5
C[C@@H](F)C1=C[C@@H](O)C1 | C=C(/C=C\O)C(C)F | 42.4 ± 0.6 | -13.7 ± 0.6
O=C=C1CC(=C=S)C1=S | O=C=C(C#[S+])CC#C[S-] | 46.3 ± 2.1 | 44.0 ± 2.1